Partners for COC(=O)OCC#N: lowest calculated barriers found (electronic energies, gas phase; reactants and products apart; closed-shell steps only; ±0.7 kcal/mol)

barrier and reaction energy in kcal/mol
methylborane → C[BH2-][N+]#CCOC(=O)OC   -4   -14
hydrogen chloride → COC(O)(Cl)OCC#N   28   11
hydrazine → COC(=O)NN.N#CCO   30   -7
hydroxylamine → COC(O)(NO)OCC#N   39   3
ammonia → COC(N)(O)OCC#N   42   6
1-methoxybutadiene → COC=C=CCC(O)(OC)OCC#N   60   21